Calculated reactions, lowest barriers found (electronic energies, gas phase; relative to separate molecules; products apart, ions in contact; closed-shell steps only)

reactant: CCCOC(C)(O)OCN
product: CCCOC(C)=O.NCO
barrier: 168 ± 3 kJ/mol
reaction energy: -7 ± 3 kJ/mol

reactant: CCCOC(C)(O)OCN
product: CC(=O)OCN.CCCO
barrier: 173 ± 3 kJ/mol
reaction energy: -9 ± 3 kJ/mol

reactant: CCCOC(C)(O)OCN
product: C=N.CCCOC(C)(O)O
barrier: 212 ± 3 kJ/mol
reaction energy: 72 ± 3 kJ/mol

reactant: CCCOC(C)(O)OCN
product: C=CC.CC(O)(O)OCN
barrier: 300 ± 3 kJ/mol
reaction energy: 62 ± 3 kJ/mol

reactant: CCCOC(C)(O)OCN
product: C.CCCOC(=O)OCN
barrier: 339 ± 3 kJ/mol
reaction energy: -37 ± 3 kJ/mol

* * *

reactant: NCC1=C(N)C1.NN1[SiH2]C1S
product: NC[C@]12C[C@@]1(N)[C@H](S)N(N)[SiH2]2
barrier: 22 ± 3 kJ/mol
reaction energy: -373 ± 3 kJ/mol

* * *

reactant: C=C/C(=C\N)C(C)CC
product: C/C=C(\C=N)C(C)CC
barrier: 125 ± 3 kJ/mol
reaction energy: -11 ± 3 kJ/mol

* * *

reactant: [SiH3]/C=C\C=N/c1ccccc1
product: [SiH3][C@H]1C=CN=C2C=CC=C[C@H]21
barrier: 225 ± 9 kJ/mol
reaction energy: 20 ± 3 kJ/mol

* * *

reactant: O=C(Cl)CCC(=O)CCF
product: Cl.O=C=CCC(=O)CCF
barrier: 198 ± 3 kJ/mol
reaction energy: 131 ± 3 kJ/mol

reactant: O=C(Cl)CCC(=O)CCF
product: OC1(CCF)CC=C(Cl)O1
barrier: 199 ± 3 kJ/mol
reaction energy: 71 ± 3 kJ/mol

reactant: O=C(Cl)CCC(=O)CCF
product: OC1(Cl)CC=C(CCF)O1
barrier: 238 ± 3 kJ/mol
reaction energy: 53 ± 3 kJ/mol

reactant: O=C(Cl)CCC(=O)CCF
product: C=CC(=O)CCC(=O)Cl.F
barrier: 249 ± 3 kJ/mol
reaction energy: 52 ± 3 kJ/mol

reactant: O=C(Cl)CCC(=O)CCF
product: F.O=C1CCC(C(=O)Cl)C1
barrier: 371 ± 3 kJ/mol
reaction energy: -15 ± 3 kJ/mol

reactant: O=C(Cl)CCC(=O)CCF
product: O=C(CCF)CCCl.[C-]#[O+]
barrier: 372 ± 3 kJ/mol
reaction energy: 56 ± 3 kJ/mol

* * *

reactant: C=C/C=N\B(O)O
product: C=C/C=[NH+]\B([O-])O
barrier: 184 ± 2 kJ/mol
reaction energy: 66 ± 2 kJ/mol

reactant: C=C/C=N\B(O)O
product: CC1C=NB(O)O1
barrier: 282 ± 2 kJ/mol
reaction energy: -28 ± 2 kJ/mol

reactant: C=C/C=N\B(O)O
product: O.OB1C=CC=N1
barrier: 302 ± 2 kJ/mol
reaction energy: 184 ± 2 kJ/mol

* * *

reactant: N#CC1CNSC1
product: C=CC#N.C=[NH+][S-]
barrier: 180 ± 2 kJ/mol
reaction energy: 180 ± 2 kJ/mol

reactant: N#CC1CNSC1
product: C=NSCC=C=N
barrier: 274 ± 2 kJ/mol
reaction energy: 158 ± 2 kJ/mol

reactant: N#CC1CNSC1
product: C=C(C#N)CSN
barrier: 281 ± 2 kJ/mol
reaction energy: 40 ± 2 kJ/mol

reactant: N#CC1CNSC1
product: N#CC(C=S)CN
barrier: 295 ± 2 kJ/mol
reaction energy: 34 ± 2 kJ/mol

reactant: N#CC1CNSC1
product: C=C(C#N)CNS
barrier: 305 ± 2 kJ/mol
reaction energy: 74 ± 2 kJ/mol

reactant: N#CC1CNSC1
product: C1=CNSC1.[C-]#[NH+]
barrier: 382 ± 9 kJ/mol
reaction energy: 184 ± 2 kJ/mol

reactant: N#CC1CNSC1
product: N=C1C2CSN1C2
barrier: 392 ± 2 kJ/mol
reaction energy: 131 ± 2 kJ/mol

reactant: N#CC1CNSC1
product: N=C1[C@@H]2CNS[C@H]12
barrier: 463 ± 2 kJ/mol
reaction energy: 152 ± 2 kJ/mol

* * *

reactant: C/C(O)=[O+]/Cc1ccc(Cl)cc1
product: C.O=C=O.[CH2+]c1ccc(Cl)cc1
barrier: 358 ± 4 kJ/mol
reaction energy: 39 ± 4 kJ/mol